[R]CC(=O)C=C with hydrogen bromide (addition): calculated barriers for 9 substituents R (electronic energies, gas phase; relative to separate molecules; lowest routes found; from a machine-learned potential)

R = fluoro: Br.C=CC(=O)CF → O/C(=C\CBr)CF

| R | barrier (kcal/mol) | reaction energy (kcal/mol) |
|---|---|---|
| phenyl | 5.7 ± 0.8 | -12.4 ± 0.8 |
| 2-hydroxyethyl | 5.8 ± 0.6 | -13.4 ± 0.7 |
| H | 6.1 ± 0.4 | -11.7 ± 0.5 |
| tert-butyl | 6.1 ± 0.7 | -12.5 ± 0.7 |
| mercapto | 6.6 ± 0.5 | -13.0 ± 0.5 |
| isopropenyl | 6.6 ± 0.6 | -12.8 ± 0.6 |
| carboxymethyl | 6.8 ± 0.7 | -10.4 ± 0.7 |
| 4-pyridyl | 7.1 ± 0.8 | -12.1 ± 0.8 |
| fluoro | 7.3 ± 0.5 | -12.6 ± 0.5 |